Easiest reactions found, calculated (gas phase, electronic energies; reactants and products apart; closed-shell steps only)

# C=CB[C@H](C(O)O)[C@@H](F)Br
1. C=CB1O[C@@H](O)[C@@H]1[C@@H](F)Br.[H][H]; barrier 40.1 ± 0.7 kcal/mol; reaction energy -3.0 ± 0.7 kcal/mol  (loss of hydrogen)
2. C=C.O[C@H]1OB[C@H]1[C@@H](F)Br; barrier 45.5 ± 0.7 kcal/mol; reaction energy 1.1 ± 0.7 kcal/mol  (loss of ethylene)
3. C=C[BH-]([OH2+])C(C=O)C(F)Br; barrier 48.7 ± 0.7 kcal/mol; reaction energy -7.2 ± 0.7 kcal/mol
4. C=CB[C@H](C=O)[C@@H](F)Br.O; barrier 50.2 ± 0.7 kcal/mol; reaction energy 11.4 ± 0.7 kcal/mol  (loss of water)
5. O[C@H]1OCCB[C@H]1[C@@H](F)Br; barrier 52.9 ± 0.7 kcal/mol; reaction energy -7.7 ± 0.7 kcal/mol
6. C=CB/C(=C\O)C(F)Br.O; barrier 60.9 ± 0.7 kcal/mol; reaction energy 12.7 ± 0.7 kcal/mol  (loss of water)

---

# O=NC1=C[C@H]2S[C@H]2C1
1. [O-]/N=C1/C=C[S+]=CC1; barrier 40.4 ± 2.1 kcal/mol; reaction energy 17.7 ± 0.6 kcal/mol  (ring opening)
2. O=NC1=CC(S)=CC1; barrier 57.0 ± 2.1 kcal/mol; reaction energy -2.0 ± 0.6 kcal/mol
3. O=NC1=CC(S)C=C1; barrier 63.5 ± 0.6 kcal/mol; reaction energy 2.5 ± 2.1 kcal/mol

---

# C/C=C(\CO)OO
1. CCC1(OO)CO1; barrier 58.1 ± 0.3 kcal/mol; reaction energy 4.7 ± 0.3 kcal/mol
2. C=CC(=C)OO.O; barrier 66.5 ± 2.0 kcal/mol; reaction energy 9.1 ± 0.3 kcal/mol  (loss of water)

---

# C=CC1=NNC(N)C1(C)C
1. C=CC1=NN=CC1(C)C.N; barrier 54.1 ± 0.7 kcal/mol; reaction energy 13.3 ± 0.7 kcal/mol  (loss of ammonia)
2. C=CC(N=N)C(C)(C)C=N; barrier 64.4 ± 0.7 kcal/mol; reaction energy 26.1 ± 0.7 kcal/mol
3. C=C[C-]1[NH+]=NC(N)C1(C)C; barrier 65.5 ± 0.7 kcal/mol; reaction energy 19.8 ± 0.7 kcal/mol  ([1,2] hydrogen shift)
4. C=CC(=N)C(C)(C)C(=N)N; barrier 70.1 ± 2.1 kcal/mol; reaction energy -12.9 ± 0.7 kcal/mol
5. C=C/C(=N/N)C(C)(C)C=N; barrier 76.8 ± 2.1 kcal/mol; reaction energy 20.4 ± 0.7 kcal/mol
6. C=C=C1NNC(N)C1(C)C; barrier 78.9 ± 0.7 kcal/mol; reaction energy 27.7 ± 0.7 kcal/mol  ([1,3] hydrogen shift)
7. C=C/C(=N/NCN)C(=C)C; barrier 111.7 ± 0.7 kcal/mol; reaction energy 24.6 ± 0.7 kcal/mol

---

# C/C=N/C(C)(C)C=C=O
1. CC#N.CC(C)=CC=O; barrier 47.8 ± 0.7 kcal/mol; reaction energy -3.0 ± 0.6 kcal/mol
2. CC1=NC(C)(C)CC1=O; barrier 50.9 ± 0.6 kcal/mol; reaction energy -29.3 ± 0.6 kcal/mol
3. C#COC(C)N=C(C)C; barrier 53.0 ± 0.6 kcal/mol; reaction energy 36.6 ± 0.6 kcal/mol  ([3,3] sigmatropic shift)
4. CC1=NC(C)(C)C1C=O; barrier 58.3 ± 0.6 kcal/mol; reaction energy -0.8 ± 0.6 kcal/mol
5. C=CNC(C)(C)C=C=O; barrier 69.7 ± 0.6 kcal/mol; reaction energy 6.0 ± 0.6 kcal/mol  ([1,3] hydrogen shift)
6. C=C=O.C=CN=C(C)C; barrier 79.4 ± 0.6 kcal/mol; reaction energy 21.9 ± 0.6 kcal/mol  (loss of ketene)

---

# C=NCOC(C)C=C(C)C
1. C/C=C/C(C)C.C=NC=O; barrier 42.4 ± 0.7 kcal/mol; reaction energy 3.6 ± 0.7 kcal/mol
2. C=NC.CC(=O)C=C(C)C; barrier 45.1 ± 0.7 kcal/mol; reaction energy 0.9 ± 0.7 kcal/mol

---

# C=C=C(Cl)NC
1. C=C=C=NC.Cl; barrier 35.0 ± 0.6 kcal/mol; reaction energy 19.6 ± 0.5 kcal/mol  (loss of hydrogen chloride)
2. C=C/C(Cl)=N/C; barrier 44.7 ± 0.4 kcal/mol; reaction energy -26.0 ± 0.4 kcal/mol  ([1,3] hydrogen shift)
3. C#C/C(Cl)=N/C.[H][H]; barrier 70.2 ± 0.4 kcal/mol; reaction energy 28.8 ± 0.4 kcal/mol  (loss of hydrogen)

---

# C=NCCS.N#COC1CC1
1. N=C(C/N=C/CS)OC1CC1; barrier 33.1 ± 0.8 kcal/mol; reaction energy -31.1 ± 0.8 kcal/mol  (addition)